Isomers by computed energy, kJ/mol (gas phase, electronic energies; best shapes found; from a machine-learned potential, ±3 kJ/mol)

isomer,energy
CO[C@@]1(C)CO[C@@H](N)C1,0
COC(C)(/C=C/N)CO,45
COC(C)(CO)CC=N,47
CO[C@@]1(C)CO[C@H]1CN,97
COC(C)(/[C-]=C/[NH3+])CO,342

isomer,energy
C[C@@H]1C[C@H](Br)N(C=S)S1,0
C[C@@H]1C[C@@]2(Br)[C@H](S)N2S1,98
CC([S-])C/C(Br)=N/C=[SH+],184
C=CC[C@@]1(Br)[C@H](S)N1S,188

isomer,energy
CC1=NC1O/C(Br)=C(/F)C=O,0
CC1=NC1O/C(Br)=C(\F)C=O,6
CC1=N[C@@H]1O[C@]1(Br)OC=C1F,104

isomer,energy
CC/N=C/C(=S)NS,0
CCN(/C=C/[S-])[NH+]=S,188
CCN(C=C=S)NS,218
CC[NH+](C=C=S)N[S-],309

isomer,energy
C=C1/C(=C/O)[O+](C)[BH2-]C1Br,0
C=[O+][BH2-]C(Br)C(C)=C=CO,73
C[O+]1[BH2-][C@@H](Br)C2=C1[C@H](O)C2,82

isomer,energy
C[C@@H]1N[C@@H](C=O)CCO[C@H]1N,0
C[C@@H](C=N)N[C@@H](C=O)CCO,35
CCO[C@@H](N)[C@H](C)/N=C\C=O,75

isomer,energy
CC1=C(C#N)C(F)C1,0
CC1CC(F)=C1C#N,9
C=CC/C(C#N)=C/F,11
N=C=C1CC=CC1F,30
N#C[C@@]12C[C@@H]1C[C@H]2F,43

isomer,energy
N/C=C\SCBN(O)/C=N\N,0
N=N/C=[N+](/O)[BH2-]CS/C=C\N,131
NC1C2SC[BH2-]N(O)/C=N\[NH+]12,135

isomer,energy
CNN(C)C(O)=S,0
CNNCC(=O)S,39
CNNCC(O)=S,56
CN1NCC1(O)S,125